Calculated reaction energies (gas phase, no zero-point energy; reactants and products apart; closed-shell steps only; machine-learned potential)

# COCC(O)O.Cc1[nH+][c-]co1

| product | reaction energy (kcal/mol) | kind |
|---|---|---|
| COCC(O)O.Cc1ncco1 | -47.8 ± 0.9 | hydrogen shift, carried by another molecule |

# C=CC(OC#N)c1ccco1

| product | reaction energy (kcal/mol) | kind |
|---|---|---|
| O=C=NC/C=C/c1ccco1 | -30.3 ± 0.8 | [3,3] sigmatropic shift |
| C=C/C=C1\OC=CC1N=C=O | -13.4 ± 0.8 | [3,3] sigmatropic shift |
| C=C[C@H]1OC2=N[C@@H]3C=C[C@@]21O3 | 48.8 ± 0.8 |  |
| C=CC(=O)[C@H]1OC=C[C@@H]1C#N | -11.0 ± 0.8 |  |
| N#COC1CCc2ccoc21 | -13.2 ± 0.8 |  |

# C=C1CC(=O)CCC1N

| product | reaction energy (kcal/mol) | kind |
|---|---|---|
| C=C1CC(O)=CCC1N | 10.9 ± 0.6 | [1,3] hydrogen shift |
| C=C(C)C(N)CC=C=O | 25.2 ± 0.6 |  |
| C=C(C=C=O)C(N)CC | 22.0 ± 0.6 |  |
| C=C(C=N)CC(=O)CC | 11.2 ± 0.6 |  |
| C=CCC(=O)CCC=N | 19.8 ± 0.6 |  |
| C=C1[C@@H](C=O)CC[C@H]1N | 9.8 ± 0.6 |  |

# CN[C@H]1COP[C@@H]1OC

| product | reaction energy (kcal/mol) | kind |
|---|---|---|
| CNC1C=POC1.CO | 9.5 ± 0.6 | loss of methanol |
| C/N=C\C(OC)POC | 17.2 ± 0.6 |  |

# C=CC(OC#N)C1CC1

| product | reaction energy (kcal/mol) | kind |
|---|---|---|
| O=C=NC/C=C/C1CC1 | -23.6 ± 0.6 | [3,3] sigmatropic shift |
| C=CC=C1CC1.N=C=O | -0.3 ± 0.6 | loss of isocyanic acid |
| C=C/C=C/CCN=C=O | -34.7 ± 0.6 |  |
| C=C=CC1CC1.N=C=O | 4.1 ± 0.6 | loss of isocyanic acid |
| C/C=C/OC#N.C1=CC1 | 52.6 ± 0.6 |  |
| N=C1C=CC(C2CC2)O1 | -24.9 ± 0.6 |  |

# CCCC(Cl)=C=CO

| product | reaction energy (kcal/mol) | kind |
|---|---|---|
| CCCC#CC=O.Cl | 8.9 ± 0.6 | loss of hydrogen chloride |
| CCC/C(Cl)=C/C=O | -24.7 ± 0.6 | [1,3] hydrogen shift |
| CCC/C(Cl)=C\C=O | -24.3 ± 0.6 | [1,3] hydrogen shift |
| C=CC.OCC#CCl | 36.8 ± 0.6 | loss of propene |

# CC1NCOC(=S)C(=O)C1=O

| product | reaction energy (kcal/mol) | kind |
|---|---|---|
| C=NC(C)C(=O)C(=O)C(=O)S | -1.9 ± 0.8 |  |
| C=CNCOC(=S)C(O)=C=O | 13.8 ± 0.8 |  |

# CC(O)OCBr

| product | reaction energy (kcal/mol) | kind |
|---|---|---|
| CC=O.OCBr | 14.7 ± 0.4 | loss of acetaldehyde |
| C=O.CC(O)Br | 18.1 ± 0.4 | loss of formaldehyde |
| C=COCBr.O | 22.8 ± 0.4 | loss of water |
| Br.OC1CCO1 | 24.6 ± 0.5 | loss of hydrogen bromide |
| CC(=O)OCBr.[H][H] | 12.3 ± 0.4 | loss of hydrogen |
| C.O=COCBr | 3.9 ± 0.4 | loss of methane |

# C=C1O[C@]1(C)C[C@@H](C)O

| product | reaction energy (kcal/mol) | kind |
|---|---|---|
| C[C@@H](O)C[C@]1(C)CC1=O | -5.2 ± 0.4 | [1,3] shift of a group |

# CC(=O)C(C)(S)CCN

| product | reaction energy (kcal/mol) | kind |
|---|---|---|
| C[C@@]1(CCN)S[C@]1(C)O | 3.4 ± 0.6 |  |
| C.CC1(CCN)SC1=O | 20.6 ± 0.6 | loss of methane |
| C=C(O)C(C)(S)CCN | 13.1 ± 0.6 | [1,3] hydrogen shift |
| CC(=O)C(C)=S.CCN | 20.5 ± 0.6 |  |
| CC(=S)CCN.CC=O | 24.6 ± 0.6 | loss of acetaldehyde |

# C=CN(C)CN.CC1=P2(F)C1N2C

| product | reaction energy (kcal/mol) | kind |
|---|---|---|
| C=C1[C@H]([C@H](C)N(C)CN)N(C)P1F | -18.9 ± 0.9 |  |

# CC1=C=C(N)COC1

| product | reaction energy (kcal/mol) | kind |
|---|---|---|
| CC1=CC(=N)COC1 | -41.8 ± 0.6 | [1,3] hydrogen shift |
| C=C(N)C#CC.C=O | 5.2 ± 0.6 | retro-[4+2] cycloaddition |
| C=C(C)C#CN.C=O | 11.5 ± 0.6 | retro-[4+2] cycloaddition |